Lowest calculated barriers found (gas phase, electronic energies; reactants and products apart; closed-shell steps only)

Start: CC/C(=N/C)C1CNC1
→ C=NC/C=C(/CC)NC: ΔE -5.2 ± 0.6 kcal/mol, activation energy 55.4 ± 2.1 kcal/mol
→ C=N/C(=C/CNC)CC: ΔE -2.8 ± 0.6 kcal/mol, activation energy 63.3 ± 0.7 kcal/mol
→ C1CNC1.CC=C=NC: ΔE 31.8 ± 0.6 kcal/mol, activation energy 104.8 ± 0.6 kcal/mol

Start: C1=CCCSC=1.ClCC1=NNC1
→ Cl/C=C1\CNN1C1C=CSCC1: ΔE -48.5 ± 0.8 kcal/mol, activation energy 20.7 ± 0.8 kcal/mol  (addition)
→ ClC[C@@H]1CNN1[C@H]1C#CSCC1: ΔE -2.9 ± 0.8 kcal/mol, activation energy 50.6 ± 2.2 kcal/mol  (addition)